Isomers by computed energy, kJ/mol (electronic energies, gas phase; best shapes found; ±3 kJ/mol)

| isomer | energy |
|---|---|
| CC1=C[C@H]2C[C@]1(OP)CN2 | 0 |
| C=C(C)C1(OP)C=CNC1 | 15 |
| CC1(C)[C@H]2C=NC[C@]21OP | 17 |

---

| isomer | energy |
|---|---|
| C/C=N/[C@H]1NCN[SiH2][C@H]1C | 0 |
| C=N[C@H](/N=C/C)[C@H](C)[SiH2]N | 23 |
| C=CN[C@@H](N=C)[C@H](C)[SiH2]N | 42 |